Isomers by computed energy, kcal/mol (gas phase, no zero-point energy; best shapes found)

O=C1C=C1SNC(O)Br  0.0
O=C1C[C@]12O[C@H](Br)NS2  3.4 ± 0.6
O=C1C/C1=[O+]/C(Br)N[S-]  49.4 ± 2.1

---

COCN(N)C=C=N  0.0
COCN([NH3+])C#C[NH-]  54.0 ± 0.6
CO[CH-]N([NH3+])C=C=N  72.5 ± 0.6

---

C=C(N)/N=C(\C=O)CC  0.0
CC/C(C=O)=N/CC=N  9.9 ± 0.6
CCC1=C(O)NC2CN12  16.9 ± 0.6
CCC(=C=O)N1CC1N  28.3 ± 0.6

---

C=C=C(C)C(Cl)/N=C/C  0.0
C#CC(C)(CCl)/N=C/C  2.1 ± 0.6
C=C=C(C)C(Cl)/N=C\C  2.9 ± 0.6
C#CC(C)(Cl)/C=N/CC  5.9 ± 0.6
C#C[C@]1(C)[C@H](Cl)N1CC  19.9 ± 0.6
C#C[C-](C)/[N+](=C/Cl)CC  34.9 ± 0.6

---

CC1=CC(=O)CS1  0.0
Cc1cc(O)cs1  2.6 ± 0.5
C=C1CC(=O)CS1  11.1 ± 0.5
C=C1C=C(O)CS1  15.2 ± 0.5
C=C(C=C=O)SC  32.1 ± 0.5

---

C=C(C)C(=N)C(C)C=O  0.0
C=C1COCC(C)=C1N  0.4 ± 0.6
C=C1COCC(C)C1=N  1.5 ± 0.6
C=C(C#N)COCCC  5.1 ± 0.6
C=CCOCC(C)C#N  6.6 ± 0.6